Calculated reactions, lowest barriers found (gas phase, no zero-point energy; products apart; closed-shell steps only)

**CC#COC(C)=C1CC1**

| product | barrier (kcal/mol) | reaction energy (kcal/mol) |
|---|---|---|
| C=C=C1CC1.CC=C=O | 46.2 ± 0.4 | 2.0 ± 0.4 |
| C/C=[C-]/[O+]=C(/C)C1=CC1 | 58.9 ± 0.4 | 44.5 ± 2.0 |
| CC(=C=O)C(C)=C1CC1 | 64.2 ± 2.0 | -39.5 ± 0.4 |


**CS(=O)(=O)c1ccc(-c2ccccc2)cc1**

| product | barrier (kcal/mol) | reaction energy (kcal/mol) |
|---|---|---|
| C=S(=O)(O)c1ccc(-c2ccccc2)cc1 | 63.5 ± 1.1 | 48.3 ± 1.1 |